Reactions found by calculation (electronic energies, gas phase; reactants and products apart; closed-shell steps only)

reactant: Cl/[SiH:5]=[BH-]/[C:4]#[S+:3].F/C([OH:1])=[CH:2]/P
product: FC(=[O:1])[CH:2](P)[C:4]1=[BH-][SiH:5](Cl)[SH+:3]1
bonds: broken O1–H6; formed C2–C4, H6–S3, S3–Si5
barrier: 14.9 ± 0.7 kcal/mol
reaction energy: -42.8 ± 0.7 kcal/mol

reactant: Cl/[SiH:5]=[BH-]/[C:4]#[S+:3].O/[C:1](F)=C\[PH2:2]
product: O[C:1](F)(C=[PH:2])[S+:3]1[CH:4]=[BH-][SiH:5]1Cl
bonds: broken P2–H6; formed C1–S3, H6–C4, S3–Si5
barrier: 21.8 ± 0.7 kcal/mol
reaction energy: -23.3 ± 0.7 kcal/mol


reactant: CO[CH2:3][CH:1](CC(C)(C)C)[F:2]
product: CO/[CH:3]=[CH:1]\CC(C)(C)C.[FH:2]
bonds: broken C1–F2, C3–H4; formed F2–H4
barrier: 61.6 ± 0.7 kcal/mol
reaction energy: +10.6 ± 0.7 kcal/mol

reactant: CC(C)(C)CC(F)[CH2:1][O:2][CH3:3]
product: CC(C)(C)CC(F)[CH:1]=[O:2].[CH4:3]
bonds: broken C1–H4, O2–C3; formed C3–H4
barrier: 90.6 ± 2.1 kcal/mol
reaction energy: +0.8 ± 0.7 kcal/mol

reactant: CC(C)(C)[CH2:1][CH:2](F)[CH2:3][O:4]C
product: CC(C)(C)[CH2:1][CH2:3][CH:2](F)[O:4]C
bonds: broken C1–C2, C3–O4; formed C1–C3, C2–O4
barrier: 110.0 ± 0.8 kcal/mol
reaction energy: -9.4 ± 0.7 kcal/mol